Easiest reactions found, calculated (gas phase, no zero-point energy; reactants and products apart; closed-shell steps only)

# CC1(C)CCC1(Br)C=O

| product | barrier (kcal/mol) | reaction energy (kcal/mol) |
|---|---|---|
| C=C(C)CC/C(Br)=C/O | 54.7 ± 0.6 | +5.0 ± 0.6 |
| Br.CC1(C)CC=C1C=O | 56.4 ± 0.6 | +22.8 ± 0.6 |
| CC1(C)CCC1Br.[C-]#[O+] | 82.5 ± 0.6 | +0.6 ± 0.6 |

# C/C(O)=C(Br)\N=C/N

| product | barrier (kcal/mol) | reaction energy (kcal/mol) |
|---|---|---|
| CC(O)/C(Br)=N\C=N | 38.0 ± 0.6 | +7.6 ± 0.6 |
| C[C@@]1(O)C(Br)=N[C@@H]1N | 52.7 ± 0.6 | +13.0 ± 0.6 |
| C=C(O)/C(Br)=N\CN | 52.8 ± 0.6 | +17.0 ± 0.6 |

# C=C(O)[C@@]1(S)S[C@H]1C

| product | barrier (kcal/mol) | reaction energy (kcal/mol) |
|---|---|---|
| C=C(O)C(=S)C(C)S | 35.4 ± 0.6 | -5.1 ± 0.6 |
| C=C(O)C(=[SH+])C(C)[S-] | 46.2 ± 2.1 | +37.8 ± 2.1 |

# CCC=C=O.CC[C@@H]1C[C@@H]1Cl

| product | barrier (kcal/mol) | reaction energy (kcal/mol) |
|---|---|---|
| CC[C@@H]1[C@H](CC)C(=O)C[C@@H]1Cl | 55.3 ± 0.8 | -53.5 ± 0.8 |
| CCCC(=O)[C@H](C)[C@@H]1C[C@@H]1Cl | 62.1 ± 0.8 | -29.6 ± 0.8 |